Computed reactant, transition state and product (gas phase, no zero-point energy; from a machine-learned potential, ±0.7 kcal/mol)

CC(N)CC(=N)C(C)C → CC(C)=C(N)CC(C)N ([1,3] hydrogen shift)

25
reactant, positions in Å
C 1.11 -2.38 1.38
C 1.06 -1.57 0.09
N 0.85 -2.39 -1.10
C -0.03 -0.50 0.17
C -0.01 0.56 -0.91
N 0.58 0.46 -2.03
C -0.73 1.85 -0.60
C 0.08 2.71 0.39
C -2.14 1.62 -0.07
H 1.88 -3.15 1.32
H 0.15 -2.87 1.56
H 1.33 -1.74 2.24
H 2.02 -1.06 -0.04
H 1.53 -3.14 -1.13
H -0.06 -2.83 -1.06
H -1.01 -1.00 0.16
H 0.04 -0.01 1.15
H 1.00 -0.47 -2.12
H -0.79 2.39 -1.55
H 1.07 2.91 -0.00
H 0.18 2.21 1.35
H -0.43 3.66 0.56
H -2.73 1.01 -0.76
H -2.66 2.57 0.06
H -2.13 1.11 0.90

25
transition state, 68 kcal/mol above the reactant
C 1.90 -2.20 1.30
C 1.36 -1.45 0.09
N 0.70 -2.31 -0.90
C 0.39 -0.36 0.51
C -0.04 0.59 -0.56
N 0.32 0.53 -1.82
C -0.88 1.76 -0.42
C -0.81 2.54 0.87
C -2.32 1.50 -0.84
H 2.57 -3.01 0.99
H 1.08 -2.65 1.86
H 2.45 -1.54 1.96
H 2.20 -0.98 -0.43
H 1.30 -3.08 -1.16
H -0.13 -2.73 -0.48
H -0.50 -0.81 0.96
H 0.84 0.25 1.30
H 0.53 -0.39 -2.22
H -0.27 1.65 -1.87
H 0.22 2.71 1.20
H -1.35 2.04 1.69
H -1.27 3.52 0.75
H -2.39 0.89 -1.73
H -2.83 2.45 -1.04
H -2.90 1.00 -0.04

25
product, 3 kcal/mol relative to the reactant
C 2.54 -1.63 1.11
C 1.63 -1.13 -0.01
N 0.87 -2.21 -0.66
C 0.67 -0.08 0.53
C -0.29 0.52 -0.48
N 0.14 0.41 -1.81
C -1.39 1.20 -0.11
C -1.74 1.50 1.32
C -2.33 1.81 -1.12
H 3.23 -2.38 0.74
H 1.94 -2.08 1.91
H 3.12 -0.82 1.54
H 2.25 -0.67 -0.78
H 1.49 -2.97 -0.92
H 0.19 -2.59 -0.01
H 0.10 -0.54 1.35
H 1.27 0.71 0.98
H 0.36 -0.56 -2.04
H -0.52 0.78 -2.47
H -1.00 1.14 2.03
H -2.71 1.05 1.58
H -1.85 2.57 1.47
H -2.39 1.22 -2.04
H -2.03 2.82 -1.40
H -3.34 1.87 -0.71

Bond lengths, start to saddle to product (Å; atoms in order): C7–H19 1.09, 1.58, 2.55; N6–H19 2.41, 1.27, 1.01


O[C@]12CCO[C@H]1NCCO2 → O=C1CCOC1NCCO

21
reactant, positions in Å
O 0.79 -1.86 0.16
C 0.64 -0.47 0.06
C 1.51 0.29 1.05
C 0.72 0.12 2.33
O -0.66 0.13 1.94
C -0.77 -0.14 0.56
N -1.20 1.05 -0.13
C -1.38 0.81 -1.56
C -0.30 -0.17 -2.04
O 0.87 -0.02 -1.25
H 1.69 -2.07 -0.10
H 1.55 1.33 0.74
H 2.52 -0.11 1.10
H 0.95 -0.83 2.81
H 0.87 0.93 3.04
H -1.44 -1.00 0.44
H -2.05 1.40 0.29
H -1.29 1.76 -2.08
H -2.36 0.38 -1.81
H -0.65 -1.20 -1.96
H -0.02 0.03 -3.07

21
transition state, 46 kcal/mol above the reactant
O 1.05 -1.92 0.12
C 0.68 -0.67 0.27
C 1.48 0.28 1.15
C 0.61 0.29 2.41
O -0.73 -0.05 1.99
C -0.76 -0.30 0.61
N -1.11 0.93 -0.08
C -1.21 0.81 -1.54
C -0.31 -0.31 -2.02
O 0.94 -0.29 -1.32
H 1.25 -1.37 -1.09
H 1.52 1.26 0.70
H 2.48 -0.11 1.32
H 0.93 -0.47 3.12
H 0.59 1.26 2.90
H -1.45 -1.14 0.45
H -1.95 1.31 0.32
H -0.90 1.75 -1.99
H -2.22 0.58 -1.88
H -0.78 -1.29 -1.85
H -0.10 -0.21 -3.08

21
product, 5 kcal/mol relative to the reactant
O 1.52 -1.28 -0.33
C 0.92 -0.80 0.60
C 1.49 -0.47 1.97
C 0.39 0.38 2.58
O -0.82 -0.06 1.94
C -0.54 -0.34 0.60
N -0.62 0.86 -0.22
C -1.29 0.69 -1.51
C -0.51 -0.19 -2.47
O 0.76 0.33 -2.78
H 1.35 0.08 -2.07
H 2.46 0.01 1.89
H 1.61 -1.41 2.51
H 0.25 0.24 3.65
H 0.55 1.44 2.38
H -1.22 -1.13 0.25
H -1.11 1.55 0.33
H -1.40 1.67 -1.95
H -2.29 0.24 -1.38
H -0.42 -1.21 -2.07
H -1.07 -0.25 -3.40

Bond lengths, start to saddle to product (Å; atoms in order): O1–H11 0.96, 1.34, 2.21; C2–O10 1.40, 1.65, 3.57; O10–H11 2.49, 1.15, 0.96